[1,3] hydrogen shift: 15 computed examples (gas phase, electronic energies; closed-shell steps only)

(barrier, reaction energy; kJ/mol)
- CN=C=C(C)NO → C/N=C/C(C)=N/O: 199 ± 2, -123 ± 2
- C=N/N=C(\C)S → C=NNC(C)=S: 108 ± 2, -31 ± 2
- OC1C=C(S)OC1 → OC1COC(=S)C1: 210 ± 2, -48 ± 2
- CS(=O)(=O)[C@H]1N[C@H]1CN → CS(=O)(O)=C1NC1CN: 285 ± 3, +250 ± 3
- NC(Cl)C(=O)CBr → NC(Cl)/C(O)=C\Br: 292 ± 2, +53 ± 2
- CS(=O)C1NC1Cl → C[S+](O)[C-]1NC1Cl: 207 ± 2, +162 ± 2
- C=C(O)SCF → CC(=O)SCF: 220 ± 2, -78 ± 2
- CC(C)CC=C(N)N → CC(C)C/C=C(/[NH-])[NH3+]: 231 ± 2, +187 ± 2
- C=C[C@H]1N[C@@H]1C(F)(F)F → C=[C-][C@H]1[NH2+][C@@H]1C(F)(F)F: 315 ± 3, +301 ± 3
- C/N=C(\Cl)CCC=O → CN/C(Cl)=C/CC=O: 294 ± 2, +42 ± 2
- C=C1CC(S)=C1CC → CCC1=C(S)C=C1C: 356 ± 2, +138 ± 2
- CC(=O)N[C@H]1N[C@H]1c1ccco1 → C/C([O-])=N/[C@H]1[NH2+][C@H]1c1ccco1: 206 ± 4, +143 ± 4
- C[C@H]1[C@H](N)SSC[C@]1(C)N → C[C-]1[C@H](N)SSC[C@]1(C)[NH3+]: 305 ± 3, +292 ± 3
- [N-]=[N+]=N[SiH3-]Cl → [N-]=[NH+]N=[SiH2-]Cl: 209 ± 2, +144 ± 2
- Cc1ccc([C@H]2N[C@H]2C(N)=O)cc1 → Cc1ccc([C@H]2N[C@H]2C(=N)O)cc1: 206 ± 4, +53 ± 4